Addition, calculated barrier and reaction energy (gas phase, no zero-point energy; relative to separate molecules; closed-shell steps only; ±0.8 kcal/mol)

barrier, reaction energy in kcal/mol
C=C1CPSS1.OC1=C(O)NC1 | O=C1NC[C@@]1(O)C[C@H]1CPSS1 | 20.8 | -57.8
C#N.C[Si](C)(C)c1ccccc1 | C[Si](C)(C)C1=CC(C#N)C=CC1 | 52.9 | 6.7
C=CCc1ccccc1.CO | C=CC[C@@H]1C=CC=C[C@H]1OC | 67.9 | 19.7
CC1C=C1O.CN=C=C(F)Cl | C=N/C(=C(/F)Cl)[C@@H]1[C@@H](C)[C@H]1O | 12.8 | -66.6
C[SiH](O)CO.N=C=CCCN | C[Si](O)(CO)N/C=C\CCN | 32.2 | -54.3
CC1C=C1O.CN=C=C(F)Cl | CN/C(OC1=CC1C)=C(/F)Cl | 37.1 | -27.2